Loss of hydrogen sulfide: 12 computed examples (electronic energies, gas phase; products apart; closed-shell steps only; machine-learned potential)

(barrier, reaction energy; kJ/mol)
- [NH+]#CN(CS)[B-](F)(F)F → C=[N+](C#N)[B-](F)(F)F.S: 134 ± 3, 90 ± 3
- C[C@@H](OC=C=O)[C@](C)(N)S → CC(=N)C(C)OC=C=O.S: 169 ± 3, 64 ± 3
- CC(C)(O)S → CC(C)=O.S: 192 ± 1, 35 ± 1
- C[C@@](O)(S)[C@@H](O)C#N → CC(=O)C(O)C#N.S: 203 ± 3, 39 ± 2
- C/C(N)=N\C(S)CO → C=C(N)/N=C/CO.S: 211 ± 2, 117 ± 2
- C[C@@](F)(Cl)[C@@H](S)NC=S → CC(F)(Cl)/C=N/C=S.S: 267 ± 3, 129 ± 3
- C=C1CC(=O)CCC1SS → C=C1CC(=O)CCC1=S.S: 296 ± 9, 87 ± 3
- CPCCS → C=CPC.S: 298 ± 2, 87 ± 1
- C[C@@H](S)[C@H](O)C(C)(C)ON → C/C=C(/O)C(C)(C)ON.S: 326 ± 9, 94 ± 3
- FCCNCCC(F)S → F/C=C/CNCCF.S: 326 ± 3, 103 ± 3
- CCC(N)(Br)OCCS → C=COC(N)(Br)CC.S: 332 ± 9, 84 ± 3
- C[C@@]1(S)C[C@H]1Br → C=C1CC1Br.S: 334 ± 2, 140 ± 2